Calculated relative energies of isomers, kcal/mol (gas phase, electronic energies; best shapes found; machine-learned potential, ±0.7 kcal/mol)

| isomer | energy |
|---|---|
| COC(=S)B(C)/N=N\[C@H]1C[C@H]1Cl | 0.0 |
| CB(COC=S)/N=N/[C@H]1C[C@H]1Cl | 9.2 |
| C[B-]1(/[NH+]=N\C2CC2Cl)COC1=S | 13.5 |
| C[B-](C#[S+])(CO)/N=N\C1CC1Cl | 37.7 |

| isomer | energy |
|---|---|
| C[C@H]1CC[C@@H](O)S[C@@]1(C)Cl | 0.0 |
| C[C@@H](CCC(O)=S)[C@H](C)Cl | 4.1 |
| CC[C@H](C)[C@](C)(Cl)SC=O | 8.8 |
| C[C@@H](CCC=O)[C@@](C)(S)Cl | 14.4 |

| isomer | energy |
|---|---|
| C=NOC(C)CC(=O)CC | 0.0 |
| C=NOC(C)/C=C(\O)CC | 9.6 |
| C/C=C1/CC(C)ONCO1 | 12.4 |
| CCC1=CC(C)ONCO1 | 12.4 |

| isomer | energy |
|---|---|
| CC/C(C=S)=C1\CCN1 | 0.0 |
| CCC1=CSN2CCC12 | 5.8 |
| CCC1=CCCN=[S+][CH-]1 | 12.1 |
| CC[C@H](C=S)[C@@H]1CC=N1 | 14.7 |

| isomer | energy |
|---|---|
| CC(C)(O)C1(C)CCCSO1 | 0.0 |
| CC(C)(O)C1(OS)CCCC1 | 6.4 |
| C[C@H]1C[C@@](C)(OS)C(C)(C)O1 | 7.9 |
| CC1(C)OCCCC1(C)OS | 9.7 |
| C=CCC(C)(OS)C(C)(C)O | 22.9 |
| C=CCC(C)([OH+][S-])C(C)(C)O | 52.1 |

| isomer | energy |
|---|---|
| C[C@@H](Br)[C@](N)(Cl)[C@H](C)F | 0.0 |
| C[C@@H](Br)[C@](C)(N)[C@H](F)Cl | 2.6 |
| C[C-](Br)[C@]([NH3+])(Cl)[C@H](C)F | 70.1 |